Calculated barriers (electronic energies, gas phase; relative to separate molecules; closed-shell steps only)

Reactant: C#CCN(CO)C(=O)CC
Product: C#CC/N=C(/O)CC.C=O
Barrier: 127 ± 3 kJ/mol

Reactant: C#CCN(CO)C(=O)CC
Product: C#CCNC(=O)CC.C=O
Barrier: 231 ± 3 kJ/mol

Reactant: C#CCN(CO)C(=O)CC
Product: C=C=C.CCC(=O)/N=C/O
Barrier: 234 ± 3 kJ/mol

Reactant: C#CCN(CO)C(=O)CC
Product: C=C1CN(C(=O)CC)CO1
Barrier: 264 ± 3 kJ/mol

Reactant: C#CCN(CO)C(=O)CC
Product: CCC1(O)C=C=CN1CO
Barrier: 395 ± 3 kJ/mol

---

Reactant: C=NCC1(N)COCC=N1
Product: C=NCC1COCC(N)=N1
Barrier: 134 ± 3 kJ/mol

Reactant: C=NCC1(N)COCC=N1
Product: C=NC.N=C1COCC=N1
Barrier: 217 ± 3 kJ/mol

Reactant: C=NCC1(N)COCC=N1
Product: C=NCC(=N)COCC=N
Barrier: 246 ± 3 kJ/mol

---

Reactant: C#CC(N)F.ClN1NC2=C1OO2
Product: C=C(C(N)F)N(Cl)N=C=O.[C-]#[O+]
Barrier: 146 ± 4 kJ/mol

---

Reactant: COC1(NOC=O)CC1
Product: COC1=NCC1.O=CO
Barrier: 149 ± 3 kJ/mol

Reactant: COC1(NOC=O)CC1
Product: CO/C(CCC=O)=[NH+]/[O-]
Barrier: 224 ± 3 kJ/mol

Reactant: COC1(NOC=O)CC1
Product: CO.O=CON=C1CC1
Barrier: 249 ± 3 kJ/mol

Reactant: COC1(NOC=O)CC1
Product: CO[C@@]12C[C@@H]1[C@@H](O)ON2
Barrier: 392 ± 3 kJ/mol

---

Reactant: C=COC1=C(C)C1C(C)(F)F
Product: C#C.CC(=C=O)CC(C)(F)F
Barrier: 265 ± 3 kJ/mol

Reactant: C=COC1=C(C)C1C(C)(F)F
Product: C=C=C(CC(C)(F)F)OC=C
Barrier: 271 ± 3 kJ/mol

Reactant: C=COC1=C(C)C1C(C)(F)F
Product: C=COC1=CC1=C.CC(F)F
Barrier: 389 ± 3 kJ/mol

---

Reactant: CC(C)(CO)OC(F)=C=N
Product: C=C(C)CO.N=CC(=O)F
Barrier: 132 ± 3 kJ/mol

Reactant: CC(C)(CO)OC(F)=C=N
Product: CC(C)=CO.N=CC(=O)F
Barrier: 140 ± 3 kJ/mol

Reactant: CC(C)(CO)OC(F)=C=N
Product: CC(C)(CO)C(=N)C(=O)F
Barrier: 177 ± 9 kJ/mol

Reactant: CC(C)(CO)OC(F)=C=N
Product: CC(C)=CO.N=C=C(O)F
Barrier: 228 ± 3 kJ/mol

Reactant: CC(C)(CO)OC(F)=C=N
Product: CC(C)(O)COC(F)=C=N
Barrier: 265 ± 3 kJ/mol

---

Reactant: C/N=C1/C(=N)[C@@H]2C[C@H]12
Product: C=NC1=CC(C)C1=N
Barrier: 344 ± 3 kJ/mol

Reactant: C/N=C1/C(=N)[C@@H]2C[C@H]12
Product: C/N=C\C(=N)C1C=C1
Barrier: 347 ± 2 kJ/mol

Reactant: C/N=C1/C(=N)[C@@H]2C[C@H]12
Product: C/N=C\[C@H]1C[C@H]1C#N
Barrier: 349 ± 3 kJ/mol

Reactant: C/N=C1/C(=N)[C@@H]2C[C@H]12
Product: CN=C=C(N)C1C=C1
Barrier: 365 ± 2 kJ/mol

---

Reactant: O=C1[C@@H]2C[C@]12Cl.PC1=CCC1
Product: O[C@@]1([C@H]2CC=C2P)[C@@H]2C[C@@]21Cl
Barrier: 130 ± 3 kJ/mol

Reactant: O=C1[C@@H]2C[C@]12Cl.PC1=CCC1
Product: PC1(OC2=C3CC32Cl)CCC1
Barrier: 198 ± 3 kJ/mol

Reactant: O=C1[C@@H]2C[C@]12Cl.PC1=CCC1
Product: O=C(PC1=CCC1)[C@@H]1C[C@H]1Cl
Barrier: 215 ± 3 kJ/mol

Reactant: O=C1[C@@H]2C[C@]12Cl.PC1=CCC1
Product: Cl[C@]12C[C@H]1[C@@H]2OPC1=CCC1
Barrier: 215 ± 3 kJ/mol